Calculated reactions, lowest barriers found (gas phase, no zero-point energy; reactants and products apart; closed-shell steps only)

# C=C(C)C(=N)C(CC)CC
* C=C(C)[C@]1(N)[C@H](C)[C@H]1CC, Ea = 63.7 ± 2.1 kcal/mol; energy change 13.9 ± 0.7 kcal/mol
* C=CC.CCC(C#N)CC, Ea = 105.0 ± 0.7 kcal/mol; energy change 7.0 ± 0.7 kcal/mol
* C.C#CC(=N)C(CC)CC, Ea = 118.7 ± 0.7 kcal/mol; energy change 35.7 ± 0.7 kcal/mol

---

# C=C1[C@@H]2CC(=S)OBO[C@H]12
* C=C=CC1CC(=S)OBO1, Ea = 66.9 ± 0.7 kcal/mol; energy change -12.7 ± 0.7 kcal/mol
* C[C@@]12[C@H]3[C@@H]1OBOC(=S)[C@H]32, Ea = 67.6 ± 2.1 kcal/mol; energy change -2.1 ± 0.7 kcal/mol
* C=CC1=COBOC(=S)C1, Ea = 71.1 ± 0.7 kcal/mol; energy change -25.7 ± 0.7 kcal/mol
* C=CC1=CCC(=S)OBO1, Ea = 71.6 ± 0.7 kcal/mol; energy change -27.2 ± 0.7 kcal/mol
* C=C1[C@H](C=C=S)[C@@H]1OBO, Ea = 72.7 ± 0.7 kcal/mol; energy change 16.2 ± 0.7 kcal/mol
* C=C1[C@H]2OBO[C@]3(S)C[C@]123, Ea = 86.4 ± 0.7 kcal/mol; energy change 21.9 ± 0.7 kcal/mol
* C=CC1C=CC(=S)OBO1, Ea = 87.0 ± 0.8 kcal/mol; energy change -17.8 ± 0.7 kcal/mol

---

# CCCC=C=O.CN(N)CCN
* CCCCC(=O)NCCN(C)N, Ea = 35.3 ± 0.8 kcal/mol; energy change -44.4 ± 0.8 kcal/mol